Computed barriers and reaction energies (electronic energies, gas phase; products apart; machine-learned potential, ±2 kJ/mol)

CC#C[CH2:1]/[C:2]([OH:3])=[N:4]/[OH:5] → CC#C[CH2:1][N:4]=[C:2]=[O:3].[OH2:5] (loss of water): broken C1-C2, O3-H6, N4-O5; formed C1-N4, O5-H6; energy change -109 kJ/mol, barrier 166 kJ/mol

C[C:1]#C[CH2:2]/[C:3](=N/O)[OH:4] → C[CH:1]=C=[CH2:2].ON=[C:3]=[O:4] (fragmentation): broken C2-C3, O4-H5; formed C1-H5; energy change +122 kJ/mol, barrier 235 kJ/mol

C[C:1]#[C:2]C/[C:3](O)=N/[OH:4] → C/[CH:1]=[C:2]1\C[C:3]1(O)N=[O:4] (rearrangement): broken O4-H5; formed C1-H5, C2-C3; energy change +120 kJ/mol, barrier 263 kJ/mol

O/[C:3](C[C:2]#C[CH3:1])=[N:4]\O → O[C:3]1([NH:4]O)C[C:2]1=C=[CH2:1] (rearrangement): broken C1-H5; formed C2-C3, N4-H5; energy change +171 kJ/mol, barrier 276 kJ/mol

CC#C[CH2:1]/[C:2](=N/O)[OH:3] → CC#C[CH3:1].ON=[C:2]=[O:3] (fragmentation): broken C1-C2, O3-H4; formed C1-H4; energy change +105 kJ/mol, barrier 410 kJ/mol